Loss of ammonia, calculated (gas phase, electronic energies; products apart; closed-shell steps only; ±0.6 kcal/mol)

(barrier, reaction energy; kcal/mol)
CSCN(C)C(N)O | CSCN(C)C=O.N | 41.5 | -8.1
CC(N)(N)CO | CC(=N)CO.N | 43.7 | 11.3
CNC(N)C(=O)S | C/N=C\C(=O)S.N | 59.8 | 16.6
CC1(N)CNCC1=O | C=C1CNCC1=O.N | 68.5 | 18.0
CS[C@H]1CC[C@H](N)C1=O | CSC1CC=CC1=O.N | 73.1 | 11.0
CC(CN)OC/N=C\F | C=C(C)OC/N=C\F.N | 76.3 | 17.6